Calculated reactions, lowest barriers found (gas phase, electronic energies; products apart; ±3 kJ/mol)

reactant: C/N=C/OB1BN(C)C1F
product: C/N=C/O[B-]1(F)B[N+](C)=C1
reaction energy: -19 kJ/mol
barrier: 88 kJ/mol


reactant: CC(C)(C)CSSCB(O)O
product: C=S.CC(C)(C)CSB(O)O
reaction energy: 97 kJ/mol
barrier: 204 kJ/mol

reactant: CC(C)(C)CSSCB(O)O
product: CSSCC(C)(C)CB(O)O
reaction energy: 15 kJ/mol
barrier: 336 kJ/mol

reactant: CC(C)(C)CSSCB(O)O
product: CCC(C)(C)SSCB(O)O
reaction energy: -3 kJ/mol
barrier: 381 kJ/mol

reactant: CC(C)(C)CSSCB(O)O
product: CC(C)(C)SCSCB(O)O
reaction energy: 44 kJ/mol
barrier: 415 kJ/mol